Isomers by computed energy, kJ/mol (electronic energies, gas phase; best shapes found; ±1.2 kJ/mol)

OC(=S)[S-] < [O-]SC=S < OS[C][S-]
0, 93, 163